Partners for C#CCC(=O)C=C: lowest computed barriers found (electronic energies, gas phase; relative to separate molecules; closed-shell steps only)

dimethylamine: C#CC/C(O)=C/CN(C)C, barrier 30 ± 3 kJ/mol, ΔE -74 ± 3 kJ/mol
cyclopentadiene: C#CCC(=O)[C@H]1C[C@H]2C=C[C@@H]1C2, barrier 44 ± 2 kJ/mol, ΔE -118 ± 2 kJ/mol
hydroxyborane: C#CCC(=O)C(C)BO, barrier 44 ± 3 kJ/mol, ΔE -149 ± 3 kJ/mol
hydrazine: C#CC/C(O)=C/CNN, barrier 60 ± 3 kJ/mol, ΔE -63 ± 3 kJ/mol
silane: C#CC/C(=C/C)O[SiH3], barrier 107 ± 2 kJ/mol, ΔE -178 ± 2 kJ/mol
vinyl alcohol: C#CCC(=O)C(C)CC=O, barrier 108 ± 2 kJ/mol, ΔE -149 ± 2 kJ/mol
water: C#CC/C(O)=C/CO, barrier 122 ± 1 kJ/mol, ΔE -18 ± 1 kJ/mol
pyridine: C=CC(=O)CC1=C[C@H]2C=C[C@@H]1C=N2, barrier 138 ± 4 kJ/mol, ΔE -62 ± 4 kJ/mol
hydrogen bromide: C=CC(=O)CC(=C)Br, barrier 145 ± 2 kJ/mol, ΔE -133 ± 2 kJ/mol
pyrrole: C#C/C=C(\C=C)OC1C=CNC1, barrier 161 ± 4 kJ/mol, ΔE +52 ± 4 kJ/mol
ethanol: C#CCC(=O)CCOCC, barrier 175 ± 2 kJ/mol, ΔE -68 ± 2 kJ/mol
trimethylphosphine: C=CC(=O)CC(=C)CP(C)C, barrier 318 ± 3 kJ/mol, ΔE -160 ± 3 kJ/mol